Calculated reaction energies (gas phase, no zero-point energy; relative to the pair in contact; products in contact; ±3 kJ/mol)

reactant: C[C:4]#[O+].C[CH:1](C[NH2:3])[Cl:2]
product: C[C:4](=O)[Cl:2].C[CH:1]1C[NH2+:3]1
bonds: broken C1–Cl2; formed C1–N3, Cl2–C4
reaction energy: -112 kJ/mol

reactant: C[C:3]#[O+].ClC(C[NH2:2])[CH3:1]
product: C[CH:3]=O.ClC1C[NH2+:2][CH2:1]1
bonds: broken C1–H4; formed C1–N2, H4–C3
reaction energy: -30 kJ/mol

reactant: C[C:3]#[O+].C[CH:1](Cl)[CH2:2]N
product: C[CH:1](Cl)[C:3](C)=O.[NH2+]=[CH2:2]
bonds: broken C1–C2; formed C1–C3
reaction energy: -101 kJ/mol

reactant: CC#C[CH:1](C)Cl.N#C[CH2-:2]
product: C[C-]=C=[C:1](C)Cl.N#C[CH3:2]
bonds: broken C1–H3; formed H3–C2
reaction energy: 18 kJ/mol

reactant: CC(Cl)C#[C:1]C.N#C[CH2-:2]
product: CC(Cl)/[C-]=[C:1](/C)[CH2:2]C#N
bonds: formed C1–C2
reaction energy: -53 kJ/mol

reactant: CC#[C:1]C(C)Cl.N#C[CH2-:2]
product: C/[C-]=[C:1](/C(C)Cl)[CH2:2]C#N
bonds: formed C1–C2
reaction energy: -48 kJ/mol

reactant: C[CH:1](C#C[CH3:3])[Cl:2].N#C[CH2-:4]
product: C[CH:1]=C=C=[CH2:3].N#C[CH3:4].[Cl-:2]
bonds: broken C1–Cl2, C3–H5; formed H5–C4
reaction energy: -127 kJ/mol

reactant: CC#C[CH:2]([CH3:1])[Cl:3].N#C[CH2-:4]
product: CC#C[CH:2]=[CH2:1].N#C[CH3:4].[Cl-:3]
bonds: broken C1–H5, C2–Cl3; formed H5–C4
reaction energy: -158 kJ/mol

reactant: C=[O+:2][CH3:3].CS(=O)(CCCl)=[O:1]
product: C=[O:2].CS(=O)(CCCl)=[O+:1][CH3:3]
bonds: broken O2–C3; formed O1–C3
reaction energy: 42 kJ/mol